Calculated reactions, lowest barriers found (gas phase, no zero-point energy; products apart; ±0.5 kcal/mol)

{"reactant": "CC(C)OC(C)Br", "reactions_kcal_mol": [{"product": "Br.C=COC(C)C", "barrier": 36.0, "reaction_energy": 23.4, "type": "loss of hydrogen bromide"}, {"product": "CC(C)Br.CC=O", "barrier": 58.5, "reaction_energy": 9.3, "type": "loss of acetaldehyde"}, {"product": "CC(C)OCCBr", "barrier": 66.1, "reaction_energy": 6.7}, {"product": "C=CC.CC(O)Br", "barrier": 68.0, "reaction_energy": 20.1, "type": "loss of propene"}, {"product": "Br.C[C@H]1C[C@@H](C)O1", "barrier": 70.3, "reaction_energy": 24.1, "type": "loss of hydrogen bromide"}, {"product": "C=CBr.CC(C)O", "barrier": 77.8, "reaction_energy": 24.7}, {"product": "C/C=[O+]/[CH-]C.CBr", "barrier": 113.0, "reaction_energy": 76.8, "type": "loss of bromomethane"}]}

{"reactant": "CCC#CC(F)OCOCN", "reactions_kcal_mol": [{"product": "CCC=C=CF.NCOC=O", "barrier": 52.0, "reaction_energy": -5.4}]}